Calculated reactions, lowest barriers found (gas phase, electronic energies; products apart; closed-shell steps only; from a machine-learned potential)

Start: CCCC(F)(F)COC

| product | barrier (eV) | reaction energy (eV) | kind |
|---|---|---|---|
| CCC/C(F)=C\OC.F | 2.93 ± 0.03 | 1.01 ± 0.03 | loss of hydrogen fluoride |
| CCCC(F)(CF)OC | 3.44 ± 0.03 | 0.10 ± 0.03 |  |
| C.CCCC(F)(F)C=O | 3.85 ± 0.09 | 0.19 ± 0.03 | loss of methane |